Calculated reactions, lowest barriers found (electronic energies, gas phase; relative to separate molecules; products apart, ions in contact; closed-shell steps only; machine-learned potential)

{
 "reactant": "CC1CC(=O)OCC1=O",
 "reactions_kj_mol": [
  {
   "product": "CC1C=C(O)OCC1=O",
   "barrier": 295,
   "reaction_energy": 82,
   "error": 2,
   "type": "[1,3] hydrogen shift"
  },
  {
   "product": "CC1CC(=O)OC=C1O",
   "barrier": 299,
   "reaction_energy": 41,
   "error": 2,
   "type": "[1,3] hydrogen shift"
  },
  {
   "product": "C=CC(=O)COC(=C)O",
   "barrier": 310,
   "reaction_energy": 170,
   "error": 2
  },
  {
   "product": "CC1=C(O)COC(=O)C1",
   "barrier": 312,
   "reaction_energy": 36,
   "error": 2,
   "type": "[1,3] hydrogen shift"
  },
  {
   "product": "CC(CC=O)C(=O)C=O",
   "barrier": 318,
   "reaction_energy": 95,
   "error": 2
  },
  {
   "product": "CC(C=C=O)C(=O)CO",
   "barrier": 320,
   "reaction_energy": 119,
   "error": 2
  },
  {
   "product": "C=CCC(=O)OCC=O",
   "barrier": 340,
   "reaction_energy": 91,
   "error": 2
  },
  {
   "product": "CC1COCC1=O.[C-]#[O+]",
   "barrier": 423,
   "reaction_energy": 90,
   "error": 2,
   "type": "loss of carbon monoxide"
  }
 ]
}

* * *

{
 "reactant": "CCO.O=S(=O)(Cl)CCCl",
 "reactions_kj_mol": [
  {
   "product": "CCOS(=O)(=O)CCCl.Cl",
   "barrier": 152,
   "reaction_energy": -45,
   "error": 3
  },
  {
   "product": "CC[O+]=S(=O)(O)CCCl.[Cl-]",
   "barrier": 224,
   "reaction_energy": 119,
   "error": 3
  },
  {
   "product": "O=S(O)(Cl)(CCO)CCCl",
   "barrier": 345,
   "reaction_energy": 154,
   "error": 3,
   "type": "addition"
  }
 ]
}

* * *

{
 "reactant": "CS(=O)(=O)Cl.[N-]=[N+]=N",
 "reactions_kj_mol": [
  {
   "product": "CS1(=O)(Cl)NO1.N#N",
   "barrier": 190,
   "reaction_energy": 79,
   "error": 9
  },
  {
   "product": "CS(=O)(O)(Cl)N=[N+]=[N-]",
   "barrier": 201,
   "reaction_energy": 154,
   "error": 3,
   "type": "addition"
  },
  {
   "product": "CS1(=O)(Cl)NN=NO1",
   "barrier": 259,
   "reaction_energy": 192,
   "error": 2,
   "type": "[3+2] cycloaddition"
  },
  {
   "product": "CN=[N+]=N.O=S([O-])Cl",
   "barrier": 288,
   "reaction_energy": 265,
   "error": 9,
   "type": "substitution at carbon"
  },
  {
   "product": "CS1(=O)(Cl)N=NNO1",
   "barrier": 319,
   "reaction_energy": 283,
   "error": 2,
   "type": "[3+2] cycloaddition"
  },
  {
   "product": "CS(=O)Cl.N#N.N=O",
   "barrier": 341,
   "reaction_energy": 27,
   "error": 3,
   "type": "loss of nitrogen"
  }
 ]
}

* * *

{
 "reactant": "C=NC(CF)NF",
 "reactions_kj_mol": [
  {
   "product": "C=NC(=N)CF.F",
   "barrier": 209,
   "reaction_energy": -175,
   "error": 2,
   "type": "loss of hydrogen fluoride"
  },
  {
   "product": "C=NC(N)(F)CF",
   "barrier": 229,
   "reaction_energy": -230,
   "error": 2
  },
  {
   "product": "C=N.FC/C=N\\F",
   "barrier": 238,
   "reaction_energy": 52,
   "error": 2
  },
  {
   "product": "FCC1NN1CF",
   "barrier": 262,
   "reaction_energy": -62,
   "error": 9
  },
  {
   "product": "C=NNC(F)CF",
   "barrier": 279,
   "reaction_energy": -136,
   "error": 2
  },
  {
   "product": "C=NC(F)CNF",
   "barrier": 330,
   "reaction_energy": -22,
   "error": 2
  },
  {
   "product": "C=NC=N.FCF",
   "barrier": 333,
   "reaction_energy": -134,
   "error": 2
  }
 ]
}

* * *

{
 "reactant": "F.O=S(=O)(Cl)CO",
 "reactions_kj_mol": [
  {
   "product": "C=O.F.O=S(O)Cl",
   "barrier": 72,
   "reaction_energy": 65,
   "error": 2,
   "type": "loss of formaldehyde"
  },
  {
   "product": "O=S(O)(F)(Cl)CO",
   "barrier": 124,
   "reaction_energy": 117,
   "error": 2,
   "type": "addition"
  }
 ]
}

* * *

{
 "reactant": "O=S1(=O)CCC=C1Br",
 "reactions_kj_mol": [
  {
   "product": "O=S1(O)=C(Br)C=CC1",
   "barrier": 263,
   "reaction_energy": 186,
   "error": 2,
   "type": "[1,5] hydrogen shift"
  },
  {
   "product": "O=S1(O)=CCC=C1Br",
   "barrier": 272,
   "reaction_energy": 182,
   "error": 2,
   "type": "[1,3] hydrogen shift"
  }
 ]
}

* * *

{
 "reactant": "COC1(C(=N)F)N/C1=C\\O",
 "reactions_kj_mol": [
  {
   "product": "CO/C(=[NH+]\\[C-]=C/O)C(=N)F",
   "barrier": 222,
   "reaction_energy": 83,
   "error": 9,
   "type": "ring opening"
  },
  {
   "product": "COC1(C#N)N/C1=C\\O.F",
   "barrier": 232,
   "reaction_energy": 30,
   "error": 3,
   "type": "loss of hydrogen fluoride"
  }
 ]
}

* * *

{
 "reactant": "C=CN(C)C.O=S(=O)(Cl)CC(F)(F)F",
 "reactions_kj_mol": [
  {
   "product": "CC=[N+](C)C.O=S([O-])(Cl)=CC(F)(F)F",
   "barrier": 62,
   "reaction_energy": 31,
   "error": 4,
   "type": "hydrogen transfer between molecules"
  },
  {
   "product": "C[N+](C)=CCS(=O)(=O)CC(F)(F)F.[Cl-]",
   "barrier": 117,
   "reaction_energy": 84,
   "error": 4,
   "type": "substitution at sulfur"
  },
  {
   "product": "CN(C)/C=C\\S(=O)(O)(Cl)CC(F)(F)F",
   "barrier": 266,
   "reaction_energy": 185,
   "error": 4,
   "type": "addition"
  }
 ]
}